Computed reactant, transition state and product (electronic energies, gas phase; ±2 kJ/mol)

CP1SC=CC[SiH]1Cl → C=P[SiH](Cl)CCC=S

Start (Å)
C 1.3 -1.4 -0.9
P 0.5 -1.8 0.6
S -1.6 -1.7 0.1
C -1.8 -0.2 -0.7
C -1.2 1.0 -0.6
C -0.2 1.4 0.4
Si 0.4 0.1 1.6
Cl 2.2 0.7 2.3
H 1.2 -2.2 -1.6
H 2.4 -1.2 -0.7
H 0.9 -0.5 -1.4
H -2.6 -0.3 -1.5
H -1.5 1.8 -1.3
H 0.7 1.8 -0.1
H -0.6 2.3 1.0
H -0.5 0.0 2.8

Saddle point (Å), 192 kJ/mol above the start
C 1.3 -1.2 -0.8
P 0.6 -1.9 0.6
S -1.8 -1.4 0.4
C -1.8 -0.2 -0.8
C -0.8 0.7 -0.8
C -0.2 1.3 0.5
Si 0.5 -0.0 1.7
Cl 2.4 0.6 2.2
H 1.3 -1.8 -1.8
H 2.0 -0.5 -0.7
H 0.1 -0.0 -1.2
H -2.4 -0.4 -1.6
H -0.9 1.4 -1.6
H 0.6 2.0 0.3
H -1.0 1.8 1.0
H -0.3 -0.1 2.9

Product (Å), 151 kJ/mol from the start
C 1.9 -1.6 -0.7
P 0.8 -2.1 0.5
S -2.4 -1.0 0.6
C -2.0 -0.2 -0.7
C -0.9 0.8 -0.9
C -0.3 1.2 0.5
Si 0.5 -0.1 1.5
Cl 2.3 0.6 2.1
H 2.3 -2.2 -1.4
H 2.3 -0.5 -0.7
H -0.2 0.4 -1.5
H -2.7 -0.3 -1.6
H -1.3 1.7 -1.4
H 0.5 1.9 0.2
H -1.0 1.8 1.1
H -0.2 -0.3 2.8

Bond lengths, start to saddle to product (Å; atoms in order): C1–H11 1.09, 1.73, 2.96; P2–S3 2.12, 2.41, 3.34; C5–H11 2.76, 1.20, 1.10